Calculated reactions, lowest barriers found (electronic energies, gas phase; products apart)

product, reaction energy, barrier (kJ/mol)

From CO/C(=C\O)CCO
C=C(CO)OC.C=O	85 ± 1	192 ± 1
CO[C@H]1CCO[C@@H]1O	-58 ± 1	287 ± 1
C=C/C(=C/O)OC.O	31 ± 1	289 ± 1
COC(C=O)CCO	-25 ± 1	307 ± 1
C=O.CO/C(C)=C\O	73 ± 1	347 ± 8

From CC[C@]1(NO)N[C@@]1(C=S)CO
CC/C(NO)=[NH+]/C(=C/[S-])CO	-10 ± 3	103 ± 3
CC/C(=N\O)C(N)(C=S)CO	-85 ± 3	189 ± 3

From CC=C=C(CCS)SCC
C/C=C/C1(SCC)CCS1	-53 ± 3	149 ± 9
CC=S.CCC#CCCS	96 ± 3	183 ± 3
C/C=C/C(=S)CCS.C=C	38 ± 3	186 ± 3
C/C=C\C(=S)CCS.C=C	55 ± 3	190 ± 3
C=CC#CCCS.CCS	105 ± 3	269 ± 9
C=S.CC=C=C(C)SCC	124 ± 3	342 ± 3

From C#C/C(C=C)=N\C=C
C=CC1=C=CCC=N1	46 ± 2	143 ± 2